Calculated barriers (electronic energies, gas phase; from a machine-learned potential, ±0.03 eV)

reaction, barrier (eV)
CC#CCOP(=O)(OC)OC >> C=C=C(C)OP(=O)(OC)OC  1.65
CC#CCOP(=O)(OC)OC >> CC#CC1OP1(O)(OC)OC  2.62
CC#CCOP(=O)(OC)OC >> C=O.CC#CCO[PH](=O)OC  4.59